Calculated relative energies of isomers, kcal/mol (gas phase, no zero-point energy; best shapes found; machine-learned potential)

C/C=C1/P2NCN=C(C)C12F  0.0
CC#CC1(F)PNCN=C1C  8.6 ± 0.8
CC#C/C(F)=C(/C)NCN=P  32.9 ± 0.8
C=C=NCNPC(F)=C=CC  37.6 ± 0.8

NOCC1(CC/N=C\F)CP1  0.0
NOC/C(=C\C/N=C\F)CP  6.2 ± 0.8
NO/C=C(\CP)C1CN1CF  18.8 ± 0.8

CCC1=C(C)OC(C#N)S1  0.0
[C-]#[N+]C1OC(C)=C(CC)S1  18.3 ± 0.7
CCC1=C(C)OC2N=C2S1  42.8 ± 0.7

CN(C(S)CN)[PH](C)=O  0.0
CPON(C)C(S)CN  61.8 ± 0.6
C[P-]O[NH+](C)C(S)CN  101.1 ± 0.6

CC[C@@H]1C(=O)C[C@H]1C  0.0
CCCC(C)C=C=O  4.0 ± 0.3
CC[C@]1(C=O)C[C@H]1C  6.6 ± 0.3
C=CC/C(O)=C\CC  11.9 ± 0.3
CCC1=C(O)CC1C  13.7 ± 0.3

CC(F)C(=N)CC(O)=S  0.0
CC(O)(F)C(=N)CC=S  8.1 ± 0.6
C/C(F)=C1\CC(O)SN1  17.2 ± 0.6
CC(F)/C(CC=O)=[NH+]/[S-]  20.7 ± 0.6
C/C(F)=C(\CC=O)NS  24.2 ± 0.6
C[C@@]1(F)[C@@H]2C[C@H](O)SN21  28.5 ± 0.6